Easiest reactions found, calculated (gas phase, no zero-point energy; products apart; ±3 kJ/mol)

{"reactant": "CC/C(NCN)=C(\\O)C=S", "reactions_kj_mol": [{"product": "CCC(=N\\CN)/C(O)=C\\S", "barrier": 49, "reaction_energy": 17, "type": "[1,5] hydrogen shift"}, {"product": "C=N.CCC(=N)C(O)C=S", "barrier": 201, "reaction_energy": 118}]}